Isomers by computed energy, kcal/mol (electronic energies, gas phase; best shapes found; ±0.6 kcal/mol)

isomer,energy
C/C(F)=C(\C=O)N=O,0
CC1=C(N=O)C(F)O1,14
CC1(F)OC=C1N=O,17
C=C(F)OC=C=NO,25

---

isomer,energy
OCC1(Br)CCOC1,0
BrC1CCOCOC1,2
C=C(Br)CCOCO,13

---

isomer,energy
C=CC(C)=C=CC(C)=O,0
CC(=O)C#CC1(C)CC1,12
CC(=O)/C=C1/[C@@H]2C[C@]12C,17
C=C(O)C#CC1(C)CC1,23
CC1=C=C=C(C)OCC1,39
CC(O)=C=C1CC12CC2,49

---

isomer,energy
CC(F)(CO)CC(N)=O,0
C[C@@]1(F)CO[C@@](N)(O)C1,8
CC(F)(CO)CC(=N)O,13

---

isomer,energy
CO/C(C)=C/C=C(/C)PN,0
CO[C@@]1(C)[C@@H]2C[C@@]1(C)PN2,3
CO[C@@]1(C)[C@@H]2C[C@@]1(C)P2N,11
CO[C@@]1(C)C=C[C@@]1(C)PN,14

---

isomer,energy
S[C@@]12CO[C@@H](C1)O[C@H]2Cl,0
OC[C@]1(S)C=CO[C@H]1Cl,11
C[C@@H]1OCC(=S)[C@H](Cl)O1,11